Isomers, calculated energies in kcal/mol (gas phase, electronic energies; best shapes found; from a machine-learned potential, ±0.6 kcal/mol)

CC(=O)CC(C)CSN < C/C(O)=C\C(C)CSN < C=C(O)CC(C)CSN
0.0, 13.9, 15.0

C=C/C(C)=C\C(N)Cl < C/C(Cl)=C/C/C=C/N < CC1=CC[C@@H]1[C@@H](N)Cl
0.0, 1.9, 5.9

Nc1ocnc1Br < N=C1OCN=C1Br < N=C/C(Br)=N\C=O < N#C/C(Br)=N\CO < N=c1oc[nH+][c-]1Br
0.0, 4.4, 16.7, 18.6, 35.1

C[C@@]1(C=S)CCC[C@H]1O < C/C(=C\S)CCCC=O < C[C@@]12CCC[C@H]1OSC2 ≈ CC(C=S)CCCC=O
0.0, 7.5, 9.3, 9.3

C=C[Si](C)(O)S < C[Si](C)(S)C=O < CC(O)[Si](C)=S < C[Si@@]1(S)C[C@@H]1O
0.0, 31.8, 38.9, 58.7

CC[C@H](C=N)[C@@](C)(O)CO < CCC(C)(COC=N)OC < COC(C)(CO)/C(C)=C/N < CO[C@@](C)(CO)[C@H](C)C=N < C[C@@H]1[CH-][NH2+]CO[C@@]1(C)CO
0.0, 12.1, 14.8, 15.6, 60.7